Calculated reactions, lowest barriers found (electronic energies, gas phase; closed-shell steps only; from a machine-learned potential)

Reactant: C1C[C@@H]2CC[C@H](C1)C2
Product: CCC1CC=CCC1
Barrier: 92.5 ± 2.0 kcal/mol
Reaction energy: +12.3 ± 0.3 kcal/mol

Reactant: C1C[C@@H]2CC[C@H](C1)C2
Product: C1C[C@H]2CCC[C@H]2C1
Barrier: 127.8 ± 2.0 kcal/mol
Reaction energy: +1.4 ± 0.3 kcal/mol